Lowest calculated barriers found (electronic energies, gas phase; products apart; closed-shell steps only; from a machine-learned potential)

O=[N+]([O-])CPc1ccncc1
* C=Pc1ccncc1.O=NO, ΔE = 17.1 ± 0.8 kcal/mol; activation energy 43.1 ± 0.8 kcal/mol
* C=[N+]([O-])OPc1ccncc1, ΔE = 8.6 ± 0.8 kcal/mol; activation energy 49.7 ± 0.8 kcal/mol
* O=[N+](O)CP=c1cc[n-]cc1, ΔE = 38.6 ± 2.1 kcal/mol; activation energy 54.4 ± 2.1 kcal/mol
* O=NC[PH](=O)c1ccncc1, ΔE = -27.4 ± 0.8 kcal/mol; activation energy 56.5 ± 2.2 kcal/mol
* [O-]/[N+](O)=C/Pc1ccncc1, ΔE = 14.2 ± 0.8 kcal/mol; activation energy 64.6 ± 0.8 kcal/mol
* O=NOCPc1ccncc1, ΔE = 3.5 ± 0.8 kcal/mol; activation energy 68.3 ± 0.8 kcal/mol
* O=[N+]1CPC2=C[C@@H]([O-])N=C[C@H]21, ΔE = 61.1 ± 0.8 kcal/mol; activation energy 80.0 ± 0.9 kcal/mol


NCPc1ccc(N)cc1
* Nc1ccc(=PC[NH3+])[cH-]c1, ΔE = 38.9 ± 0.7 kcal/mol; activation energy 46.8 ± 0.7 kcal/mol
* C=N.NC1=C[C@@H]2P[C@@H]2C=C1, ΔE = 50.6 ± 0.7 kcal/mol; activation energy 74.7 ± 0.7 kcal/mol
* N=C1C=CC(PCN)=CC1, ΔE = 28.3 ± 0.7 kcal/mol; activation energy 80.9 ± 0.7 kcal/mol


CC(=O)CCPCC(=O)O
* CC(=O)CC[PH2]1CC(=O)O1, ΔE = 16.2 ± 0.7 kcal/mol; activation energy 35.1 ± 0.7 kcal/mol
* CC1(O)CCPC=C(O)O1, ΔE = 22.5 ± 0.7 kcal/mol; activation energy 42.9 ± 0.7 kcal/mol
* CC(=O)CCP1CC1(O)O, ΔE = 26.2 ± 0.7 kcal/mol; activation energy 60.1 ± 0.7 kcal/mol
* CC1CCP(CC(=O)O)O1, ΔE = -16.5 ± 0.7 kcal/mol; activation energy 65.4 ± 0.7 kcal/mol
* CC(=O)CCPC=C(O)O, ΔE = 20.7 ± 0.7 kcal/mol; activation energy 71.5 ± 0.7 kcal/mol
* C/C(O)=C/CPCC(=O)O, ΔE = 7.5 ± 0.7 kcal/mol; activation energy 75.9 ± 0.7 kcal/mol
* CPCCC(C)=O.O=C=O, ΔE = -4.2 ± 0.7 kcal/mol; activation energy 77.7 ± 0.7 kcal/mol
* CC(=O)CCPC=C=O.O, ΔE = 33.3 ± 0.7 kcal/mol; activation energy 79.2 ± 0.7 kcal/mol
* CC(=O)CCP1CC(O)O1, ΔE = 12.3 ± 0.7 kcal/mol; activation energy 87.8 ± 0.8 kcal/mol
* CC(=O)CCP(C)O[C]O, ΔE = 39.0 ± 0.7 kcal/mol; activation energy 93.8 ± 0.7 kcal/mol
* C=C=O.CCPCC(=O)O, ΔE = 29.8 ± 0.7 kcal/mol; activation energy 94.5 ± 0.7 kcal/mol


CC(=O)NCPCCl
* C/C(O)=N\CPCCl, ΔE = 12.7 ± 0.6 kcal/mol; activation energy 45.8 ± 0.6 kcal/mol
* C=[PH](Cl)CNC(C)=O, ΔE = 6.8 ± 0.6 kcal/mol; activation energy 48.4 ± 0.6 kcal/mol
* CC1NCP(CCl)O1, ΔE = -2.9 ± 0.6 kcal/mol; activation energy 78.5 ± 0.6 kcal/mol
* C.O=C=NCPCCl, ΔE = 18.1 ± 0.6 kcal/mol; activation energy 88.6 ± 0.6 kcal/mol


Fc1ccc(CPOc2ccccc2)cc1
* O=PCc1ccc(F)cc1.c1ccccc1, ΔE = 9.3 ± 1.1 kcal/mol; activation energy 86.3 ± 1.1 kcal/mol


CPNC(C)=O
* CPOC(C)=N, ΔE = 11.0 ± 0.4 kcal/mol; activation energy 34.1 ± 0.4 kcal/mol
* CP/N=C(\C)O, ΔE = 12.6 ± 0.4 kcal/mol; activation energy 42.8 ± 0.4 kcal/mol
* C=P.CC(=N)O, ΔE = 44.0 ± 0.4 kcal/mol; activation energy 47.6 ± 0.4 kcal/mol
* CC=O.CP=N, ΔE = 42.9 ± 0.4 kcal/mol; activation energy 70.7 ± 0.4 kcal/mol
* C=C(O)NPC, ΔE = 26.4 ± 0.4 kcal/mol; activation energy 71.1 ± 0.4 kcal/mol
* C=C=O.CPN, ΔE = 40.3 ± 0.4 kcal/mol; activation energy 76.9 ± 0.4 kcal/mol
* C.CPN=C=O, ΔE = 11.5 ± 0.4 kcal/mol; activation energy 86.1 ± 0.4 kcal/mol


CC#CCP
* C=C=C(C)P, ΔE = 0.2 ± 0.3 kcal/mol; activation energy 55.0 ± 0.4 kcal/mol
* C/C=C1\CP1, ΔE = -4.9 ± 0.3 kcal/mol; activation energy 60.2 ± 2.0 kcal/mol
* C=C=C=CP.[H][H], ΔE = 45.8 ± 0.3 kcal/mol; activation energy 88.5 ± 0.4 kcal/mol
* CC#CC=P.[H][H], ΔE = 32.3 ± 0.3 kcal/mol; activation energy 100.4 ± 2.0 kcal/mol


CCPCC(C)C
* C=C.CC(C)CP, ΔE = 28.7 ± 0.5 kcal/mol; activation energy 72.3 ± 0.5 kcal/mol
* C.C=PCC(C)C, ΔE = 20.7 ± 0.5 kcal/mol; activation energy 89.2 ± 2.1 kcal/mol